Lowest calculated barriers found (electronic energies, gas phase; products apart; closed-shell steps only; machine-learned potential, ±0.6 kcal/mol)

C=C(COC)C(=N)S

| product | reaction energy (kcal/mol) | barrier (kcal/mol) |
|---|---|---|
| C=C(COC)C(N)=S | -12.2 | 29.2 |
| COCC1(C)SC1=N | 2.8 | 46.5 |
| C=C(C#N)COC.S | 6.6 | 55.5 |

---

C[C@](S)(ON)[C@@]1(C)CS1

| product | reaction energy (kcal/mol) | barrier (kcal/mol) |
|---|---|---|
| CC(=S)C1(C)CS1.NO | 13.0 | 40.8 |
| C[C@@]1(ON)S[C@]1(C)CS | -2.1 | 45.5 |
| C=C(CS)C(C)(S)ON | 6.4 | 57.2 |
| C=C(ON)C1(C)CS1.S | 20.1 | 57.4 |